Easiest reactions found, calculated (gas phase, no zero-point energy; reactants and products apart; closed-shell steps only)

**O=C=C=C1C[C@H](Cl)[C@H]1Br**
* C=CCl.O=C=C=C=CBr, Ea = 2.28 ± 0.09 eV   ΔE 1.44 ± 0.03 eV
* Cl.O=C=C=C1C=CC1Br, Ea = 2.74 ± 0.03 eV   ΔE 0.87 ± 0.03 eV
* Cl.O=C=C=C1CC=C1Br, Ea = 2.76 ± 0.03 eV   ΔE 0.83 ± 0.03 eV
* OC#CC1=C[C@H](Cl)[C@H]1Br, Ea = 3.40 ± 0.03 eV   ΔE 0.74 ± 0.03 eV

**CC#CC1([SiH3])C[SiH2]CC1=O**
* C=C=C1[C@@]2(O)C[SiH2]C[C@@]12[SiH3], Ea = 2.42 ± 0.03 eV   ΔE 1.24 ± 0.03 eV
* C/C=C1/[SiH2]C12C[SiH2]CC2=O, Ea = 2.51 ± 0.03 eV   ΔE 0.04 ± 0.03 eV
* CC=C=C([SiH3])C[SiH2]C=C=O, Ea = 2.74 ± 0.03 eV   ΔE 0.38 ± 0.03 eV
* C=[SiH]CC(=O)C([SiH3])=C=CC, Ea = 3.17 ± 0.03 eV   ΔE 1.20 ± 0.03 eV

**C=CC=C=CC.N=NC(N)N**
* C/C=C1\C=CCNN1C(N)N, Ea = 0.81 ± 0.04 eV   ΔE -1.97 ± 0.03 eV

**COCCCCCF**
* C=CCCCOC.F, Ea = 2.81 ± 0.02 eV   ΔE 0.54 ± 0.02 eV
* C=CCCCF.CO, Ea = 3.14 ± 0.02 eV   ΔE 0.71 ± 0.02 eV
* CO.FC1CCCC1, Ea = 4.54 ± 0.02 eV   ΔE -0.11 ± 0.02 eV

**CC1=CC(C(N)=S)CC1**
* CC1=CC(C(=N)S)CC1, Ea = 1.71 ± 0.03 eV   ΔE 0.48 ± 0.03 eV
* C=C1CC[C@H]2[C@@H]1[C@@]2(N)S, Ea = 2.36 ± 0.03 eV   ΔE 1.28 ± 0.03 eV
* CC1=C/C(=C(\N)S)CC1, Ea = 2.56 ± 0.03 eV   ΔE 0.53 ± 0.03 eV
* CC1C=CCC1.N=C=S, Ea = 2.64 ± 0.03 eV   ΔE 0.92 ± 0.03 eV
* CC1=CCC=C1.NC=S, Ea = 2.82 ± 0.03 eV   ΔE 1.09 ± 0.03 eV
* C[C@]12CC[C@H](C1)C(=S)N2, Ea = 2.84 ± 0.09 eV   ΔE -0.35 ± 0.03 eV
* CC1=CCCC1.N=C=S, Ea = 3.90 ± 0.03 eV   ΔE 0.83 ± 0.03 eV

**C/C([O-])=C\C(=O)C[SiH3]**
* C=C(/C=C(\C)[O-])O[SiH3], Ea = 0.58 ± 0.03 eV   ΔE 0.27 ± 0.02 eV
* C=C([O-])/C=C(\O)C[SiH3], Ea = 1.41 ± 0.02 eV   ΔE 1.30 ± 0.03 eV
* C/C([O-])=C\C(O)=C\[SiH3], Ea = 2.03 ± 0.02 eV   ΔE 0.83 ± 0.02 eV
* CC(=O)C/C([O-])=C\[SiH3], Ea = 2.69 ± 0.03 eV   ΔE 0.44 ± 0.02 eV
* CC(O)=C=C([O-])C[SiH3], Ea = 2.88 ± 0.02 eV   ΔE 1.80 ± 0.03 eV